Calculated start, saddle point and product (gas phase, no zero-point energy; from a machine-learned potential, ±3 kJ/mol)

C[C@H]1CO[C@@H]1ON=C=S → CC1COC1=O.N#CS

Reactant (Å):
C 0.61 -1.36 -1.61
C 0.07 -0.04 -1.10
C -1.41 -0.04 -0.70
O -1.06 -0.01 0.71
C 0.30 0.21 0.39
O 0.69 1.57 0.56
N 0.73 1.92 1.90
C 0.24 1.31 2.85
S -0.26 0.71 4.20
H 0.22 -1.57 -2.60
H 1.69 -1.35 -1.66
H 0.30 -2.17 -0.95
H 0.38 0.80 -1.72
H -1.98 0.84 -0.99
H -1.97 -0.94 -0.94
H 0.97 -0.42 0.97

Transition state (Å), 94 kJ/mol above it:
C 0.66 -1.34 -1.24
C -0.10 -0.05 -1.09
C -1.62 -0.08 -0.86
O -1.53 0.76 0.31
C -0.11 0.63 0.33
O 0.62 1.70 0.45
N 1.08 2.24 2.29
C 1.00 1.15 2.79
S 0.79 -0.38 3.15
H 0.49 -1.78 -2.22
H 1.73 -1.17 -1.13
H 0.35 -2.06 -0.48
H 0.19 0.69 -1.83
H -2.23 0.39 -1.63
H -2.00 -1.07 -0.62
H 0.19 -0.17 1.08

Product (Å), at -242 kJ/mol:
C 0.49 -1.50 -2.11
C -0.09 -0.21 -1.58
C -1.58 -0.18 -1.20
O -1.22 0.06 0.21
C 0.11 0.03 -0.09
O 1.03 0.15 0.66
N 1.01 3.26 4.42
C 0.77 2.15 4.18
S 0.41 0.52 3.95
H 0.23 -1.64 -3.16
H 1.58 -1.49 -2.03
H 0.12 -2.36 -1.55
H 0.23 0.65 -2.16
H -2.17 0.64 -1.58
H -2.10 -1.13 -1.29
H 0.68 0.50 2.63

Changing bonds at start, saddle and product (Å; atoms numbered as listed): C5-H16 1.09, 1.14, 2.83; O6-N7 1.39, 1.97, 4.88; S9-H16 3.64, 2.17, 1.35


C=C=N[C@H](C)C[C@]1(O)C[C@H]1C → C=CC[C@]1(O)C[C@H]1C.CC#N

Reactant (Å):
C 3.60 -1.27 -2.02
C 2.63 -0.85 -1.24
N 1.76 -0.36 -0.53
C 0.73 -1.17 0.16
C 0.79 -2.64 -0.18
C -0.64 -0.56 -0.13
C -0.76 0.89 0.28
O -0.08 1.79 -0.55
C -0.85 1.22 1.75
C -2.05 1.39 0.83
C -2.53 2.78 0.49
H 4.56 -1.52 -1.59
H 3.44 -1.38 -3.08
H 0.94 -1.03 1.23
H 1.77 -3.06 0.03
H 0.59 -2.80 -1.24
H 0.05 -3.19 0.39
H -0.86 -0.66 -1.19
H -1.38 -1.15 0.42
H 0.83 1.47 -0.60
H -0.86 0.41 2.46
H -0.35 2.12 2.06
H -2.83 0.65 0.94
H -3.10 2.77 -0.44
H -1.69 3.45 0.36
H -3.18 3.16 1.28

Transition state (Å), 161 kJ/mol above it:
C 3.30 -1.75 -1.45
C 2.84 -0.58 -0.91
N 2.12 0.15 -0.31
C 0.55 -1.26 0.31
C 0.93 -2.53 -0.17
C -0.63 -0.53 -0.26
C -0.78 0.91 0.16
O -0.08 1.84 -0.62
C -0.96 1.22 1.62
C -2.11 1.40 0.65
C -2.60 2.78 0.32
H 4.15 -2.22 -0.97
H 3.23 -1.87 -2.53
H 0.84 -0.98 1.31
H 2.00 -2.38 -0.83
H 0.27 -2.97 -0.91
H 1.27 -3.24 0.58
H -0.63 -0.60 -1.35
H -1.51 -1.08 0.08
H 0.85 1.60 -0.53
H -1.00 0.40 2.33
H -0.49 2.12 1.98
H -2.88 0.64 0.71
H -3.15 2.78 -0.62
H -1.76 3.46 0.22
H -3.26 3.15 1.10

Product (Å), at -37 kJ/mol:
C 3.89 -0.93 -1.38
C 3.21 0.05 -0.54
N 2.66 0.81 0.12
C 0.06 -1.74 0.43
C 0.67 -2.61 -0.37
C -1.21 -1.01 0.10
C -1.09 0.48 0.26
O -0.24 1.10 -0.65
C -1.20 1.07 1.64
C -2.31 1.26 0.64
C -2.56 2.63 0.05
H 4.84 -1.20 -0.94
H 4.06 -0.51 -2.37
H 0.49 -1.52 1.41
H 3.27 -1.82 -1.47
H 0.27 -2.85 -1.35
H 1.56 -3.13 -0.05
H -1.51 -1.24 -0.93
H -2.01 -1.37 0.76
H 0.66 1.04 -0.31
H -1.36 0.40 2.48
H -0.58 1.93 1.85
H -3.20 0.67 0.81
H -3.07 2.56 -0.91
H -1.62 3.15 -0.11
H -3.18 3.23 0.72

Bond lengths, start to saddle to product (Å; atoms in order): N3-C4 1.48, 2.20, 3.65; C5-H15 1.09, 1.26, 2.93; C1-H15 3.28, 1.58, 1.09


COC#COC(O)(F)/N=C\F → COC(=C=O)C(F)/N=C(/O)F ([3,3] sigmatropic shift)

Reactant (Å):
C 1.72 -1.70 -2.08
O 1.30 -0.34 -2.19
C 0.25 -0.07 -1.46
C -0.72 0.15 -0.79
O -1.78 0.46 -0.06
C -1.52 0.70 1.31
O -2.68 1.05 1.89
F -1.08 -0.48 1.84
N -0.60 1.77 1.46
C 0.64 1.61 1.56
F 1.31 0.46 1.61
H 0.94 -2.37 -2.45
H 2.61 -1.79 -2.70
H 1.96 -1.93 -1.05
H -3.32 0.35 1.72
H 1.31 2.45 1.64

Transition state (Å), 69 kJ/mol above it:
C 1.94 -1.18 -1.68
O 1.46 0.18 -1.78
C 0.31 0.38 -1.19
C -0.87 0.05 -0.92
O -1.92 0.10 -0.25
C -1.60 0.53 1.42
O -2.76 0.99 1.85
F -1.35 -0.70 1.90
N -0.62 1.42 1.27
C 0.54 1.06 0.84
F 1.15 -0.08 1.25
H 1.23 -1.84 -2.17
H 2.90 -1.20 -2.18
H 2.05 -1.46 -0.63
H -3.37 0.25 1.94
H 1.27 1.81 0.56

Product (Å), at -154 kJ/mol:
C 1.82 -1.24 -1.56
O 1.31 0.08 -1.72
C 0.25 0.37 -0.88
C -0.98 0.26 -1.35
O -2.06 0.17 -1.78
C -1.42 0.63 1.77
O -2.55 1.03 2.32
F -1.17 -0.65 2.07
N -0.70 1.38 1.08
C 0.51 0.93 0.47
F 1.20 -0.00 1.25
H 1.06 -1.98 -1.83
H 2.66 -1.32 -2.24
H 2.15 -1.41 -0.54
H -2.94 0.29 2.79
H 1.19 1.78 0.39

Bond lengths, start to saddle to product (Å; atoms in order): O5-C6 1.41, 1.76, 3.63; C3-C10 3.48, 2.15, 1.49